Reactions found by calculation (electronic energies, gas phase; relative to the pair in contact; products in contact; ±0.02 eV)

O=C(/C=C/Oc1ccccc1)O[CH3:1].[OH-:2]>>O=C(/C=C/Oc1ccccc1)O[CH2-:1].[OH2:2]
broken C1-H3; formed H3-O2
ΔE +0.11 eV   barrier 0.22 eV